Calculated reactions, lowest barriers found (electronic energies, gas phase; products apart; closed-shell steps only; machine-learned potential)

From CS(=O)(=O)CC(=O)C(O)CCl
  CS1(=O)(O)CC(=O)C(CCl)O1   barrier 49 ± 1 kcal/mol, ΔE 40 ± 1 kcal/mol
  CS(=O)(O)=CC(=O)C(O)CCl   barrier 58 ± 1 kcal/mol, ΔE 33 ± 1 kcal/mol  ([1,3] hydrogen shift)
  C=S1(=O)CC(O)(C(O)CCl)O1   barrier 66 ± 1 kcal/mol, ΔE 57 ± 1 kcal/mol
  C=S(=O)(O)CC(=O)C(O)CCl   barrier 67 ± 1 kcal/mol, ΔE 45 ± 1 kcal/mol  ([1,3] hydrogen shift)
  CS(=O)(=O)C/C(O)=C(\O)CCl   barrier 74 ± 1 kcal/mol, ΔE 4 ± 1 kcal/mol  ([1,3] hydrogen shift)

* * *

From CC(=O)C(O)c1ccncc1
  CC(=O)[C@H]1O[C@@]12C=CN=CC2   barrier 83 ± 1 kcal/mol, ΔE 44 ± 1 kcal/mol
  CC(=O)C1(C=O)C=CN=CC1   barrier 86 ± 1 kcal/mol, ΔE 26 ± 1 kcal/mol
  O=C1C[C@H]2C=NCC=C2[C@H]1O   barrier 94 ± 2 kcal/mol, ΔE 21 ± 1 kcal/mol
  CC(=O)C=O.c1ccncc1   barrier 99 ± 1 kcal/mol, ΔE 21 ± 1 kcal/mol
  CC=O.O=Cc1ccncc1   barrier 100 ± 1 kcal/mol, ΔE 20 ± 1 kcal/mol  (loss of acetaldehyde)

* * *

From NCCC(=O)CO
  NC/C=C(\O)CO   barrier 48 ± 1 kcal/mol, ΔE 8 ± 1 kcal/mol
  NCCC1(O)CO1   barrier 58 ± 1 kcal/mol, ΔE 19 ± 1 kcal/mol
  N[C@H]1C[C@@]1(O)CO   barrier 78 ± 1 kcal/mol, ΔE 22 ± 1 kcal/mol
  C=O.CCN.[C-]#[O+]   barrier 78 ± 1 kcal/mol, ΔE 28 ± 1 kcal/mol
  C=O.NCCC=O   barrier 109 ± 1 kcal/mol, ΔE 26 ± 1 kcal/mol  (loss of formaldehyde)

* * *

From O=C(CO)CCCl
  Cl.O=C1CCOC1   barrier 56 ± 1 kcal/mol, ΔE 12 ± 1 kcal/mol  (loss of hydrogen chloride)
  OC1(CCCl)CO1   barrier 57 ± 1 kcal/mol, ΔE 19 ± 1 kcal/mol
  C=CC(=O)CO.Cl   barrier 60 ± 1 kcal/mol, ΔE 18 ± 1 kcal/mol  (loss of hydrogen chloride)
  O[C@H]1O[C@H]1CCCl   barrier 68 ± 1 kcal/mol, ΔE 21 ± 1 kcal/mol
  OC/C(O)=C/CCl   barrier 70 ± 1 kcal/mol, ΔE 11 ± 1 kcal/mol  ([1,3] hydrogen shift)
  O/C=C(/O)CCCl   barrier 70 ± 1 kcal/mol, ΔE 12 ± 1 kcal/mol  ([1,3] hydrogen shift)
  OC/C(O)=C\CCl   barrier 71 ± 1 kcal/mol, ΔE 13 ± 1 kcal/mol  ([1,3] hydrogen shift)
  C=O.CCCl.[C-]#[O+]   barrier 74 ± 1 kcal/mol, ΔE 25 ± 1 kcal/mol
  C=CCl.O[C]CO   barrier 89 ± 1 kcal/mol, ΔE 82 ± 1 kcal/mol
  C=O.O=CCCCl   barrier 108 ± 1 kcal/mol, ΔE 26 ± 1 kcal/mol  (loss of formaldehyde)
  COC(=O)CCCl   barrier 108 ± 1 kcal/mol, ΔE -10 ± 1 kcal/mol

* * *

From CC(=O)C(O)O
  CC(=O)C=O.O   barrier 45 ± 1 kcal/mol, ΔE 13 ± 1 kcal/mol  (loss of water)
  CC(O)C(=O)O   barrier 45 ± 1 kcal/mol, ΔE -14 ± 1 kcal/mol
  C[C@]1(O)O[C@H]1O   barrier 47 ± 1 kcal/mol, ΔE 18 ± 1 kcal/mol
  C.O=CO.[C-]#[O+]   barrier 68 ± 1 kcal/mol, ΔE 3 ± 1 kcal/mol
  C=C(O)C(O)O   barrier 73 ± 1 kcal/mol, ΔE 11 ± 1 kcal/mol  ([1,3] hydrogen shift)
  CC(O)=C(O)O   barrier 79 ± 1 kcal/mol, ΔE 12 ± 1 kcal/mol  ([1,3] hydrogen shift)
  CC=O.O=CO   barrier 85 ± 1 kcal/mol, ΔE 5 ± 1 kcal/mol  (loss of acetaldehyde)

* * *

From COC(O)C(=O)CO
  CO.O=CC(=O)CO   barrier 48 ± 1 kcal/mol, ΔE 19 ± 1 kcal/mol  (loss of methanol)
  CO[C@H]1O[C@@]1(O)CO   barrier 54 ± 1 kcal/mol, ΔE 19 ± 1 kcal/mol
  CO[C@H](O)[C@]1(O)CO1   barrier 60 ± 1 kcal/mol, ΔE 15 ± 1 kcal/mol
  C=O.O/C=C(\O)CO   barrier 63 ± 1 kcal/mol, ΔE 25 ± 1 kcal/mol  (loss of formaldehyde)
  C=O.O/C=C(/O)CO   barrier 65 ± 1 kcal/mol, ΔE 30 ± 1 kcal/mol  (loss of formaldehyde)
  CO.COC=O.[C-]#[O+]   barrier 75 ± 1 kcal/mol, ΔE 7 ± 1 kcal/mol
  COC=O.O=CCO   barrier 78 ± 1 kcal/mol, ΔE 5 ± 1 kcal/mol
  COC(O)/C(O)=C\O   barrier 78 ± 1 kcal/mol, ΔE 10 ± 1 kcal/mol  ([1,3] hydrogen shift)
  COCC(=O)C(O)O   barrier 87 ± 1 kcal/mol, ΔE 3 ± 1 kcal/mol
  COC(O)CC(=O)O   barrier 106 ± 1 kcal/mol, ΔE -25 ± 1 kcal/mol

* * *

From CCC(O)C(=O)CF
  CC[C@H]1O[C@]1(O)CF   barrier 57 ± 1 kcal/mol, ΔE 18 ± 1 kcal/mol
  C=C.O/C=C(\O)CF   barrier 61 ± 1 kcal/mol, ΔE 35 ± 1 kcal/mol  (loss of ethylene)
  CCC(O)/C(O)=C\F   barrier 72 ± 1 kcal/mol, ΔE 13 ± 1 kcal/mol  ([1,3] hydrogen shift)
  CCC=O.CF.[C-]#[O+]   barrier 74 ± 1 kcal/mol, ΔE 19 ± 1 kcal/mol
  CC/C(O)=C(\O)CF   barrier 75 ± 1 kcal/mol, ΔE 10 ± 1 kcal/mol  ([1,3] hydrogen shift)
  C/C=C/C(=O)CF.O   barrier 77 ± 1 kcal/mol, ΔE 12 ± 1 kcal/mol  (loss of water)
  O[C@H]1CC[C@@]1(O)CF   barrier 91 ± 1 kcal/mol, ΔE 12 ± 1 kcal/mol
  CC.O=CC(=O)CF   barrier 96 ± 1 kcal/mol, ΔE 22 ± 1 kcal/mol  (loss of ethane)

* * *

From CC#CCC(=O)C(O)F
  CC#CC[C@]1(O)O[C@H]1F   barrier 47 ± 1 kcal/mol, ΔE 19 ± 1 kcal/mol
  CC#CCC(=O)C=O.F   barrier 51 ± 1 kcal/mol, ΔE 14 ± 1 kcal/mol  (loss of hydrogen fluoride)
  C/C=C1\CC(=O)C(F)O1   barrier 59 ± 1 kcal/mol, ΔE -19 ± 1 kcal/mol
  C=C=C(C)C(=O)C(O)F   barrier 59 ± 1 kcal/mol, ΔE -3 ± 1 kcal/mol  ([1,3] shift of a group)
  Cc1ccc(C(O)F)o1   barrier 64 ± 1 kcal/mol, ΔE -29 ± 1 kcal/mol
  CC#C/C=C(/O)C(O)F   barrier 68 ± 1 kcal/mol, ΔE 7 ± 1 kcal/mol  ([1,3] hydrogen shift)
  CC1=CCC(=O)C(F)O1   barrier 78 ± 1 kcal/mol, ΔE -24 ± 1 kcal/mol
  CC#CC/C(O)=C(/O)F   barrier 80 ± 1 kcal/mol, ΔE 14 ± 1 kcal/mol  ([1,3] hydrogen shift)
  CC#CCC=O.O=CF   barrier 92 ± 1 kcal/mol, ΔE 12 ± 1 kcal/mol